Loss of fluoromethane, calculated (gas phase, no zero-point energy; relative to separate molecules; products apart, ions in contact; closed-shell steps only; from a machine-learned potential, ±0.6 kcal/mol)

reaction energy, barrier in kcal/mol
COC(N)(F)OC | CF.COC(N)=O | -6.0 | 68.1
CO[C@@](N)(F)C[C@@H](F)Br | CF.NC(=O)CC(F)Br | -0.5 | 74.8
CO[C@@](C)(F)[C@H]1CO1 | CC(=O)C1CO1.CF | +11.2 | 80.1
CS[C@@]1(F)OC[C@H]1F | CF.FC1COC1=S | +18.6 | 83.0
C=[N+](C)[O-].CN(C)/C=C/CF | C=CC=[N+](C)C.C=N[O-].CF | +28.5 | 85.8